Addition: 10 computed examples (gas phase, no zero-point energy; relative to separate molecules; closed-shell steps only; from a machine-learned potential)

(reaction energy, barrier; eV)
C/C=C(/O)N=S.CSc1nc(Br)co1 → C=C/C(O)=[N+](/[S-])[C@@H]1OC(SC)=N[C@H]1Br: -1.29 ± 0.04, 1.60 ± 0.05
C#C/C=C/C=C.CC([SiH3])CF → C=CCC=C=C[SiH2]C(C)CF: -1.27 ± 0.03, 1.98 ± 0.03
C=COCON.CCC1NP1 → CCC1PN1CCOCON: -0.77 ± 0.03, 3.59 ± 0.04
CC(=S)C1=CC1.CC(CO)OCl → C/C(S)=C1\C[C@@H]1OC[C@@H](C)OCl: -1.03 ± 0.04, 0.93 ± 0.04
C#COC1CO1.C=C(C#N)NC → CNC(C)=C=NC#COC1CO1: 0.60 ± 0.04, 3.06 ± 0.04
CC=S.N#Cc1ccco1 → C=CSC1CC=C(C#N)O1: -0.11 ± 0.03, 1.52 ± 0.03
C=C(C)ONC.N#CC=S → CNOC(C)CC(=S)C#N: -1.16 ± 0.03, 1.20 ± 0.03
C#CNN(C)O.ClC1=CCCS1 → CN(O)N/C=C/C1(Cl)C=CCS1: -2.02 ± 0.04, 1.57 ± 0.04
C=C1OC1CC.SC1N=CCS1 → CC[C@@H]1O[C@H]1C[C@@H]1CSC(S)=N1: -1.74 ± 0.04, 1.74 ± 0.04
C=C=NC(=O)O.[O-]c1c[n+]#cs1 → C=C(/N=C(\[O-])O)Oc1c[n+]#cs1: -0.45 ± 0.09, 0.81 ± 0.10